Partners for COC#N: lowest computed barriers found (gas phase, electronic energies; relative to separate molecules; closed-shell steps only)

barrier and reaction energy in kcal/mol
vinyl alcohol → COC(=N)CC=O   15.8 ± 0.5   -35.2 ± 0.5
nitrone → CON(C)CN=C=O   23.8 ± 0.6   -41.5 ± 0.6
aniline → COC(=N)C1C=CC=CC1=N   26.0 ± 0.8   -0.3 ± 0.8
cyclopentadiene → COC1=N[C@H]2C=C[C@@H]1C2   26.3 ± 0.6   -20.0 ± 0.6
phosphaethene → C=PC(=N)OC   28.0 ± 0.4   -29.2 ± 0.4
isoprene → COC1=NCC(C)=CC1   33.5 ± 0.7   -43.6 ± 0.6
hydrogen fluoride → COC(=N)F   36.5 ± 0.3   -21.5 ± 0.4
silane → CO/C=N/[SiH3]   40.2 ± 0.3   -43.9 ± 0.3
ammonia → COC(=N)N   41.0 ± 0.4   -28.4 ± 0.3
methyl vinyl ether → COC1=NC(OC)C1   41.1 ± 0.6   -20.3 ± 0.6
phosphine → COC(=N)P   45.8 ± 0.4   -25.6 ± 0.3
hydrogen cyanide → [C-]#[N+]C(=N)OC   47.0 ± 0.5   -7.2 ± 0.4
2-methoxybutadiene → CO/C(C)=C/CCOC#N   53.6 ± 0.7   -25.2 ± 0.7
methylenetrimethylphosphorane → C=P(C)(C)CC(=N)OC   77.2 ± 0.7   -28.7 ± 0.6